Calculated reactions, lowest barriers found (gas phase, electronic energies; products apart)

C/C([SiH3])=C(\C)SC=O

| product | barrier (kcal/mol) | reaction energy (kcal/mol) | kind |
|---|---|---|---|
| C=O.CC1=C(C)S[SiH2]1 | 45.2 ± 0.7 | 4.4 ± 0.6 | loss of formaldehyde |
| C=C=C(C)[SiH3].OC=S | 62.6 ± 0.6 | 34.9 ± 0.6 |  |
| C/C=C(\C)[SiH3].O=C=S | 74.3 ± 0.6 | -11.0 ± 0.6 |  |

---

N/C=C1\CC1(F)C(=O)Br

| product | barrier (kcal/mol) | reaction energy (kcal/mol) | kind |
|---|---|---|---|
| C=C1C(F)=C(Br)OC1N | 32.0 ± 2.1 | -10.4 ± 0.6 | [3,3] sigmatropic shift |
| NC#CC/C(F)=C(\O)Br | 53.7 ± 0.7 | 18.5 ± 0.6 |  |
| N=C[C@@]12C[C@]1(F)[C@@]2(O)Br | 54.4 ± 0.6 | 25.7 ± 0.6 |  |